Computed reactions, easiest found (gas phase, electronic energies; reactants and products apart; closed-shell steps only)

CCC1(N)CC1.N=NC(F)CO

| product | barrier (kcal/mol) | reaction energy (kcal/mol) |
|---|---|---|
| CCC1(NCCO)CC1.F.N#N | 56 ± 1 | -59 ± 1 |


C=C1OC1[SiH3].CN1OC1(C)Cl

| product | barrier (kcal/mol) | reaction energy (kcal/mol) |
|---|---|---|
| C=C1O[C@H]1[SiH2]N(C)[C@@](C)(O)Cl | 40 ± 2 | -84 ± 1 |


CCC(Cl)C(C)(C)NC

| product | barrier (kcal/mol) | reaction energy (kcal/mol) |
|---|---|---|
| C/C=C\C(C)(C)NC.Cl | 57 ± 1 | 23 ± 1 |
| CC[C-](Cl)C(C)(C)[NH2+]C | 64 ± 1 | 60 ± 1 |
| C=C(C)C(Cl)CC.CN | 66 ± 1 | 19 ± 1 |


CN1OCC1(C)C=S

| product | barrier (kcal/mol) | reaction energy (kcal/mol) |
|---|---|---|
| C=NOC/C(C)=C\S | 25 ± 1 | -15 ± 1 |
| C/N=C(\C)C=S.C=O | 38 ± 2 | -28 ± 1 |
| C/N=C(/C)C=S.C=O | 39 ± 2 | -25 ± 1 |
| C=NC(C)(C=S)CO | 39 ± 2 | -43 ± 1 |


O=C(Cl)[C@]12C[C@@]1(F)O2

| product | barrier (kcal/mol) | reaction energy (kcal/mol) |
|---|---|---|
| O=C=C(Cl)CC(=O)F | 11 ± 1 | -60 ± 1 |
| C=C(C(=O)F)C(=O)Cl | 13 ± 1 | -74 ± 1 |
| C=C(F)C(=O)C(=O)Cl | 25 ± 1 | -55 ± 1 |


C=NCC(=C)O.CSN1OO1

| product | barrier (kcal/mol) | reaction energy (kcal/mol) |
|---|---|---|
| C=NCC1(O)CO1.CSN=O | 10 ± 1 | -83 ± 1 |


C=C=C=COC.SCC1BO1

| product | barrier (kcal/mol) | reaction energy (kcal/mol) |
|---|---|---|
| C=C(/C=C\OC)B1OC1CS | 19 ± 1 | -56 ± 1 |


C=C(C)C(CO)C(=O)Br

| product | barrier (kcal/mol) | reaction energy (kcal/mol) |
|---|---|---|
| C=O.CC(C)=CC(=O)Br | 41 ± 1 | 16 ± 1 |
| C=C(C)/C=C(/O)Br.C=O | 46 ± 1 | 38 ± 1 |
| C=C(C)[C@H]1CO[C@@]1(O)Br | 59 ± 1 | 17 ± 1 |
| CC1(C)OCC1C(=O)Br | 67 ± 1 | 4 ± 1 |
| C=C1C[C@](O)(Br)[C@H]1CO | 75 ± 1 | 19 ± 1 |
| C[C@H]1COC[C@H]1C(=O)Br | 77 ± 1 | -7 ± 1 |